Hydrogen transfer between molecules: 4 computed examples (electronic energies, gas phase; relative to the pair in contact; products in contact; ±0.9 kcal/mol)

(reaction energy; kcal/mol)
- C=[N+]([O-])[O-].FC(F)(F)Oc1ccccn1 → C[N+](=O)[O-].FC(F)(F)OC1=C=CC=C[N-]1: 24
- C=[N+]([O-])[O-].C[Si](C)(C)c1ccco1 → C[N+](=O)[O-].C[Si](C)(C)c1[c-]cco1: 32
- C=CC(C)=C=O.C=[N+]([O-])[O-] → C[N+](=O)[O-].[CH-]=CC(C)=C=O: 33
- C=[N+]([O-])[O-].FC(F)CN=C=S → C[N+](=O)[O-].F[C-](F)CN=C=S: 31